Computed reactions, easiest found (gas phase, no zero-point energy; relative to separate molecules; machine-learned potential, ±0.6 kcal/mol)

C#N.C=C/C=C/OC
- COC1C=CCC=N1: Ea = 25 kcal/mol; ΔE = -23 kcal/mol
- COC1C=CCN=C1: Ea = 31 kcal/mol; ΔE = -17 kcal/mol
- C/C=C\C(C#N)OC: Ea = 35 kcal/mol; ΔE = -19 kcal/mol
- COC/C=C\CC#N: Ea = 36 kcal/mol; ΔE = -20 kcal/mol
- [C-]#[N+]C(/C=C/C)OC: Ea = 42 kcal/mol; ΔE = -3 kcal/mol
- COC=C=CCC=N: Ea = 48 kcal/mol; ΔE = +9 kcal/mol
- C=C=CC(C=N)OC: Ea = 50 kcal/mol; ΔE = +10 kcal/mol
- C=C=CC(N=C)OC: Ea = 56 kcal/mol; ΔE = +15 kcal/mol